[R]CN with ozone (addition): computed barriers for 11 substituents R (gas phase, no zero-point energy; relative to separate molecules; lowest routes found)

R = chloromethyl: NCCCl.O=[O+][O-] → OOONCCCl

| R | barrier (kcal/mol) | reaction energy (kcal/mol) |
|---|---|---|
| 4-cyanophenyl | 20.3 ± 2.2 | -16.5 ± 0.9 |
| methoxycarbonyl | 18.7 ± 0.7 | -22.1 ± 0.7 |
| phenyl | 18.1 ± 0.8 | -17.7 ± 0.8 |
| H | 17.0 ± 0.3 | -20.1 ± 0.3 |
| acetamido | 22.5 ± 2.1 | -17.2 ± 0.6 |
| cyano | 25.0 ± 2.1 | -16.0 ± 0.5 |
| chloromethyl | 17.7 ± 0.5 | -18.5 ± 0.5 |
| hydroxymethyl | 17.3 ± 0.5 | -19.2 ± 0.5 |
| allyl | 19.3 ± 0.6 | -16.7 ± 0.6 |
| difluoromethyl | 22.3 ± 2.1 | -15.6 ± 0.6 |
| phenoxy | 26.3 ± 0.9 | -15.1 ± 0.8 |